Loss of methanol, calculated barrier and reaction energy (electronic energies, gas phase; products apart; closed-shell steps only)

(barrier, reaction energy; kcal/mol)
CON(N)C1(C(C)=O)COC1>>CC(=O)C1(N=N)COC1.CO  40.5 ± 0.8  -10.6 ± 0.8
COC(O)(S)C[SiH3]>>CO.O=C(S)C[SiH3]  40.7 ± 0.5  2.5 ± 0.5
COCC(C)C(=O)O>>C=C(C)C(=O)O.CO  59.6 ± 0.3  14.2 ± 0.3
CO[C@@H]1CC[C@]2(P)C[C@H]1C2>>CO.P[C@]12CC=C[C@H](C1)C2  68.0 ± 0.7  16.5 ± 0.7
COCCCC(=O)O>>C=CCC(=O)O.CO  75.1 ± 0.3  18.7 ± 0.3
COC(C)(Br)CCS>>C/C(Br)=C/CS.CO  77.2 ± 0.6  20.9 ± 0.6